Calculated barriers (gas phase, no zero-point energy; relative to separate molecules; from a machine-learned potential, ±0.8 kcal/mol)

Start: C=CC(F)N=C.O[C@H]1P[C@@]1(O)F

| product | barrier (kcal/mol) |
|---|---|
| C=N[C@H](F)[C@@H](C)O[C@@]1(F)P[C@@H]1O | 47 |